Dissociation, calculated (gas phase, electronic energies; products in contact)

reaction energy, barrier in kJ/mol
CN1C[C@H]2CC[C@H](Br)N[C@H]21>>CN1C[C@H]2CCC=[NH+][C@H]21.[Br-]  12 ± 3  52 ± 3
N[C@H]1COC[C@](N)(Cl)O1>>NC1COCC(=[NH2+])O1.[Cl-]  36 ± 3  77 ± 3
N#CC/C=C\[O-]>>C=CC=O.[C-]#N  77 ± 2  110 ± 2
O=C(O)C1(/N=N/S)CO1>>N#[N+]C1(C(=O)O)CO1.[SH-]  165 ± 9  169 ± 9
NC(S)(CS)C(=S)Cl>>[NH2+]=C(CS)C(=S)Cl.[SH-]  140 ± 9  173 ± 9
C=CN(O)C(N)C(=C)CC>>C=C(C=[NH2+])CC.C=C[N-]O  165 ± 9  184 ± 9